Isomers, calculated energies in kJ/mol (gas phase, electronic energies; best shapes found; from a machine-learned potential, ±4 kJ/mol)

C=C(Br)C=C(O)O < CC(Br)=C=C(O)O < CC(O)(Br)C#CO
0, 80, 132

O=C1NC(=O)C(c2ccncc2)N1 < O=C=NC(=O)NCc1ccncc1 < O=C1NC(O)=NC1c1ccncc1 < O=C1N=C(O)C(c2ccncc2)N1 < NC(=O)C(N=C=O)c1ccncc1 < O=C1N=C(O)NC1c1ccncc1 < NC(C(=O)N=C=O)c1ccncc1
0, 61, 64, 67, 69, 74, 111